Calculated relative energies of isomers, kcal/mol (gas phase, electronic energies; best shapes found; ±0.5 kcal/mol)

isomer,energy
SCC1C=CCC1,0.0
C[C@]12C[C@H](CS1)C2,5.2
C1SC[C@H]2C[C@@H]1C2,5.5
C=CCSCC=C,19.8